Computed reactions and barriers (gas phase, no zero-point energy; relative to the pair in contact; products in contact; ±3 kJ/mol)

C[C:4](C)(C)[SH:2].C[N+:3](C)=[CH2:1] → C[CH:4](C)C.C[N+:3]1(C)[CH2:1][S:2]1 (exchange): broken S2–H5, S2–C4; formed C1–S2, S2–N3, H5–C4; barrier 217 kJ/mol, ΔE 122 kJ/mol